[1,5] shift of a group, calculated (electronic energies, gas phase; closed-shell steps only)

(reaction energy, barrier; kJ/mol)
O=C(F)/C(F)=C1\CO1>>O=C1COC(F)=C1F  -84 ± 2  83 ± 2
CN1C2=C1[SiH2]CSC2>>C/N=C1/[SiH2]C[S+]2C[C-]12  10 ± 2  91 ± 2
C=C=C/C=C1\CO1>>C=C1C=CC(=O)C1  -292 ± 1  105 ± 1
CN1C2=C1[SiH2]CSC2>>C/N=C1\[SiH2]C[S+]2C[C-]12  22 ± 2  110 ± 3
C=C/C(C#CC)=N/N(C)F>>C=CC(=C=C(C)F)/N=N/C  -130 ± 3  122 ± 3
CNC(=N)C1=COC1>>CNC1=C(C=O)CN1  -41 ± 2  141 ± 2
CSC1=C(F)C=CC1C#N>>CSC1=CC(C#N)C=C1F  -8 ± 3  162 ± 3
N=C=C1CC(Cl)C=N1>>N=C(Cl)C1=NC=CC1  -76 ± 2  166 ± 3
NC1=CC(=O)P(N)C1>>C=C(N)/C=C1/OP1N  129 ± 2  203 ± 2
CCO/C(C)=C(/C)C(=O)Cl>>CCO/C(Cl)=C(/C)C(C)=O  13 ± 3  218 ± 3
C=C/C(F)=C(/C)OC>>CC/C=C(/F)C(C)=O  -94 ± 2  228 ± 9
CC1C/C1=C/C#CF>>CC(F)=C=CC1=CC1  -13 ± 2  347 ± 2